Calculated reactions, lowest barriers found (gas phase, no zero-point energy; products apart; closed-shell steps only; ±0.8 kcal/mol)

From CC[C@]1(C)C[C@H](O)[C@@H](C)C1=S
* CC[C@]1(C)C=C[C@@H](C)C1=S.O, barrier 72.1 kcal/mol, reaction energy +11.9 kcal/mol
* CCC(C)(C)C(=S)C(C)C=O, barrier 88.7 kcal/mol, reaction energy +11.8 kcal/mol
* CCC(=S)C(C)(CC)CC=O, barrier 88.8 kcal/mol, reaction energy +14.9 kcal/mol